Easiest reactions found, calculated (electronic energies, gas phase; reactants and products apart; machine-learned potential, ±0.6 kcal/mol)

Start: CC(=O)CC(C)=O.N

| product | barrier (kcal/mol) | reaction energy (kcal/mol) | kind |
|---|---|---|---|
| C[C@]1(N)C[C@@](C)(O)O1 | 28 | 1 |  |
| CC(=O)CC(C)(N)O | 28 | -11 | addition |
| C.CC(=O)CC(N)=O | 72 | -13 |  |

Start: CP(C)CC(=O)P(C)C

| product | barrier (kcal/mol) | reaction energy (kcal/mol) | kind |
|---|---|---|---|
| C=C(O)P(C)C.C=PC | 46 | 42 |  |
| CP(C)/C=C(\O)P(C)C | 65 | 6 | [1,3] hydrogen shift |
| CP(C)C(C=O)P(C)C | 65 | 2 |  |
| C.CP1CC(=O)P(C)C1 | 108 | 3 | loss of methane |